[R]C1CN1 with hydrogen chloride: calculated barriers against R (gas phase, electronic energies; relative to separate molecules; lowest routes found)

R = 2-oxopropyl: CC(=O)CC1CN1.Cl → CNC(Cl)CC(C)=O

| R | barrier (kcal/mol) | reaction energy (kcal/mol) |
|---|---|---|
| 2-hydroxyethyl | 46.8 ± 0.5 | -25.9 ± 0.5 |
| H | 49.6 ± 0.3 | -28.8 ± 0.3 |
| ethyl | 42.0 ± 0.4 | -28.8 ± 0.4 |
| vinyl | 42.0 ± 0.4 | -26.7 ± 0.4 |
| silyl | 44.7 ± 0.3 | -25.7 ± 0.4 |
| 2-oxopropyl | 35.9 ± 0.6 | -29.3 ± 0.6 |
| trimethylsilyl | 44.4 ± 0.6 | -28.3 ± 0.6 |
| isopropyl | 43.1 ± 0.5 | -27.7 ± 0.5 |